Calculated reactions, lowest barriers found (gas phase, no zero-point energy; reactants and products apart; machine-learned potential, ±0.8 kcal/mol)

COC(=O)COOC(C)=O
* CC(=O)O.COC(=O)C=O, Ea = 33.0 kcal/mol   ΔE = -52.9 kcal/mol  (loss of acetic acid)
* C=C=O.COC(=O)COO, Ea = 72.5 kcal/mol   ΔE = +32.5 kcal/mol  (loss of ketene)

CSC(=O)CS.c1cc[nH]c1
* CS[C@@]1(CS)O[C@H]2C=C[C@@H]1N2, Ea = 33.1 kcal/mol   ΔE = +24.4 kcal/mol  ([4+2] cycloaddition)
* CSC(=O)CSC1C=CCN1, Ea = 35.5 kcal/mol   ΔE = +2.6 kcal/mol  (addition)
* CSC(=O)CSC1CC=CN1, Ea = 43.3 kcal/mol   ΔE = -0.3 kcal/mol  (addition)
* CSC(=O)[C@@H](S)[C@H]1C=CCN1, Ea = 46.6 kcal/mol   ΔE = +2.1 kcal/mol  (addition)
* CS[C@@](O)(CS)[C@H]1C=CN=C1, Ea = 49.1 kcal/mol   ΔE = +11.9 kcal/mol  (addition)
* CSC(O)(CS)n1cccc1, Ea = 54.2 kcal/mol   ΔE = -1.9 kcal/mol  (addition)